Calculated reactions, lowest barriers found (gas phase, electronic energies; relative to separate molecules; products apart, ions in contact; closed-shell steps only; from a machine-learned potential)

C[C@H]1N[Si@@H]1C
  C/C=[NH+]\[SiH-]C   barrier 168 ± 8 kJ/mol, ΔE 73 ± 1 kJ/mol
  CC1[NH2+][Si-]1C   barrier 190 ± 1 kJ/mol, ΔE 54 ± 2 kJ/mol
  C=C[SiH](C)N   barrier 230 ± 2 kJ/mol, ΔE -116 ± 2 kJ/mol

CC(C)=C(C)OCCC=O
  C=CC=O.CC(=O)C(C)C   barrier 171 ± 2 kJ/mol, ΔE 1 ± 2 kJ/mol
  C=C1OCCCOC1(C)C   barrier 236 ± 2 kJ/mol, ΔE 3 ± 2 kJ/mol
  C=C.CC(=O)C(C)(C)C=O   barrier 255 ± 2 kJ/mol, ΔE 16 ± 2 kJ/mol
  C=COC(C)=C(C)C.C=O   barrier 295 ± 2 kJ/mol, ΔE 114 ± 2 kJ/mol
  C=C=C(C)C.O=CCCO   barrier 324 ± 2 kJ/mol, ΔE 114 ± 2 kJ/mol
  CC(C)C1(C)OCCC1=O   barrier 362 ± 2 kJ/mol, ΔE -98 ± 2 kJ/mol
  C.C=C=C(C)OCCC=O   barrier 461 ± 9 kJ/mol, ΔE 139 ± 2 kJ/mol

CNO[C@]1(O)COC[C@@]1(N)F
  CNO.NC1(F)COCC1=O   barrier 232 ± 3 kJ/mol, ΔE 63 ± 3 kJ/mol
  C=N.NC1(F)COCC1(O)O   barrier 237 ± 3 kJ/mol, ΔE -79 ± 3 kJ/mol
  CNOC1=COCC1(N)F.O   barrier 325 ± 3 kJ/mol, ΔE 84 ± 3 kJ/mol
  NCO[C@]1(O)COC[C@@]1(N)F   barrier 328 ± 3 kJ/mol, ΔE -139 ± 3 kJ/mol
  CNOC(=O)C(N)(F)COC   barrier 371 ± 3 kJ/mol, ΔE -5 ± 3 kJ/mol

Cc1oc(=S)osoc1Br.ClC1CN1NBr
  C/C(OC([O-])=S)=C(\Br)OSBr.N=[N+]1CC1Cl   barrier 43 ± 5 kJ/mol, ΔE -13 ± 5 kJ/mol

C=C(CO)CP.ON1C=C1
  O/C=C(/CP)CC1CN1O   barrier 83 ± 3 kJ/mol, ΔE -248 ± 3 kJ/mol
  OC[C@](O)(CP)C[C@H]1C=N1   barrier 97 ± 3 kJ/mol, ΔE -338 ± 3 kJ/mol
  C1=NC1.C=C(C=O)CP.O   barrier 111 ± 3 kJ/mol, ΔE -229 ± 3 kJ/mol
  CC(CO)(CP)ON1C=C1   barrier 189 ± 3 kJ/mol, ΔE -85 ± 3 kJ/mol

C#C/C(=C/C)CS
  C=C=C1CSC1C   barrier 199 ± 9 kJ/mol, ΔE -6 ± 2 kJ/mol
  C=C=C=CC.C=S   barrier 210 ± 2 kJ/mol, ΔE 150 ± 2 kJ/mol
  C#CC1(CC)CS1   barrier 233 ± 9 kJ/mol, ΔE -5 ± 2 kJ/mol
  CCC1=C=CSC1   barrier 307 ± 2 kJ/mol, ΔE 88 ± 2 kJ/mol
  C=C=C(C=C)CS   barrier 334 ± 2 kJ/mol, ΔE -2 ± 2 kJ/mol